Easiest reactions found, calculated (electronic energies, gas phase; products apart; machine-learned potential)

reactant: C=CCS/C=C/S(C)(=O)=O
product: C=CCC(C=S)S(C)(=O)=O
barrier: 30 ± 1 kcal/mol
reaction energy: -1 ± 1 kcal/mol

reactant: C=CCS/C=C/S(C)(=O)=O
product: C=C=C.CS(=O)(=O)CC=S
barrier: 61 ± 1 kcal/mol
reaction energy: 35 ± 1 kcal/mol

reactant: C=CCS/C=C/S(C)(=O)=O
product: CS(=O)(=O)C1CC=CSC1
barrier: 63 ± 1 kcal/mol
reaction energy: -24 ± 1 kcal/mol

reactant: C=CCS/C=C/S(C)(=O)=O
product: C=CCS/C=C/S(=C)(=O)O
barrier: 64 ± 1 kcal/mol
reaction energy: 47 ± 1 kcal/mol

reactant: C=CCS/C=C/S(C)(=O)=O
product: C=CCSCC1CS1(=O)=O
barrier: 86 ± 2 kcal/mol
reaction energy: 19 ± 1 kcal/mol

reactant: C=CCS/C=C/S(C)(=O)=O
product: CC1CSC=C=S(C)(=O)O1
barrier: 97 ± 1 kcal/mol
reaction energy: 40 ± 1 kcal/mol